Calculated reaction path (gas phase, electronic energies; machine-learned potential, ±0.6 kcal/mol)

CCC(C)/C(Cl)=C\F → C/C=C(/Cl)CF.C=C (loss of ethylene)

Start (Å)
C 1.392 -1.117 -0.665
C 1.156 -0.425 0.670
C -0.062 0.512 0.687
C 0.089 1.671 -0.296
C -1.335 -0.270 0.520
Cl -1.784 -1.224 1.906
C -2.161 -0.375 -0.518
F -1.948 0.268 -1.675
H 1.653 -0.406 -1.446
H 2.210 -1.831 -0.583
H 0.504 -1.661 -0.987
H 2.032 0.167 0.940
H 1.029 -1.175 1.452
H -0.119 0.938 1.692
H -0.760 2.351 -0.236
H 0.175 1.334 -1.324
H 0.991 2.228 -0.043
H -3.054 -0.979 -0.523

Saddle point (Å), 59 kcal/mol above the start
C 1.176 -1.272 -0.647
C 1.306 -0.447 0.490
C -0.205 0.707 0.826
C 0.052 1.905 -0.065
C -1.288 -0.148 0.575
Cl -1.671 -1.291 1.829
C -1.487 -0.697 -0.723
F -1.545 0.196 -1.766
H 1.524 -0.920 -1.608
H 1.133 -2.345 -0.522
H -0.372 -1.223 -0.861
H 1.979 0.397 0.401
H 1.353 -0.954 1.446
H -0.041 0.908 1.879
H -0.776 2.610 -0.004
H 0.171 1.618 -1.106
H 0.956 2.415 0.264
H -2.259 -1.450 -0.832

Product (Å), 23 kcal/mol from the start
C 2.126 -1.860 -0.840
C 1.945 -1.033 0.187
C -0.807 1.182 1.006
C -0.480 2.341 0.117
C -1.230 -0.030 0.655
Cl -1.516 -1.225 1.894
C -1.527 -0.645 -0.677
F -1.376 0.241 -1.723
H 2.494 -1.506 -1.792
H 1.911 -2.916 -0.757
H -0.852 -1.485 -0.846
H 2.161 0.024 0.103
H 1.574 -1.385 1.138
H -0.681 1.346 2.069
H -1.166 3.165 0.317
H -0.532 2.094 -0.935
H 0.522 2.703 0.346
H -2.557 -1.005 -0.686

Changing bonds at start, saddle and product (Å; atoms numbered as listed): C1–H11 1.09, 1.56, 3.00; C2–C3 1.54, 1.93, 3.63; C7–H11 3.00, 1.24, 1.09


CSC1(O)CCN1C → CN1CCC1=O.CS (loss of methanethiol)

Start (Å)
C 1.763 -1.928 0.727
S 1.549 -0.296 -0.008
C -0.261 -0.359 -0.309
O -0.575 -1.411 -1.165
C -1.103 -0.320 0.971
C -1.191 1.197 0.727
N -0.790 0.950 -0.666
C 0.002 1.934 -1.369
H 1.234 -1.999 1.674
H 1.413 -2.701 0.050
H 2.828 -2.055 0.905
H 0.038 -1.381 -1.907
H -2.051 -0.826 0.811
H -0.630 -0.657 1.887
H -0.432 1.746 1.294
H -2.161 1.677 0.838
H -0.624 2.798 -1.586
H 0.872 2.273 -0.792
H 0.347 1.522 -2.316

Saddle point (Å), 27 kcal/mol above the start
C 1.948 -1.740 1.107
S 1.979 -0.343 -0.059
C -0.608 -0.345 -0.620
O -0.219 -1.147 -1.569
C -1.228 -0.506 0.745
C -1.251 1.042 0.721
N -0.888 0.944 -0.704
C -0.297 1.927 -1.576
H 1.695 -1.395 2.110
H 1.224 -2.499 0.803
H 2.929 -2.207 1.149
H 0.815 -1.133 -1.362
H -2.213 -0.965 0.709
H -0.600 -0.978 1.491
H -0.434 1.481 1.294
H -2.198 1.543 0.901
H -0.960 2.781 -1.677
H 0.662 2.235 -1.151
H -0.129 1.469 -2.546

Product (Å), -10 kcal/mol from the start
C 2.126 -1.892 0.882
S 2.347 -0.159 0.409
C -0.889 -0.462 -0.542
O -0.468 -1.327 -1.273
C -1.475 -0.394 0.874
C -1.408 1.140 0.690
N -0.965 0.891 -0.682
C -0.357 1.759 -1.652
H 2.291 -1.946 1.955
H 1.119 -2.222 0.646
H 2.851 -2.525 0.380
H 1.929 -0.305 -0.853
H -2.472 -0.816 0.967
H -0.814 -0.798 1.637
H -0.645 1.623 1.299
H -2.352 1.678 0.757
H -1.055 2.528 -1.977
H 0.535 2.238 -1.242
H -0.073 1.154 -2.509

Bond lengths, start to saddle to product (Å; atoms in order): S2–C3 1.84, 2.65, 3.39; O4–H12 0.96, 1.06, 2.64; S2–H12 2.66, 1.92, 1.34